Easiest reactions found, calculated (electronic energies, gas phase; reactants and products apart; closed-shell steps only; from a machine-learned potential)

reaction, barrier, reaction energy (kcal/mol)
N=CC1[BH2-][S+]1C(F)=C=S -> B/C=C\NC(=S)C(F)=S | 18.8 ± 0.6 | -30.4 ± 0.6
N=CC1[BH2-][S+]1C(F)=C=S -> BF.N=C/C=[S+]\C#C[S-] | 24.4 ± 2.1 | -3.8 ± 0.6
N=CC1[BH2-][S+]1C(F)=C=S -> B/C=C/NC(=S)C(F)=S | 29.3 ± 0.7 | -28.6 ± 0.6
N=CC1[BH2-][S+]1C(F)=C=S -> BC=C=N.FC(=S)C=S | 44.5 ± 0.6 | 4.5 ± 0.6
CNC(O)C(N)N -> CN.NC(N)C=O | 35.6 ± 0.5 | 17.7 ± 0.5
CNC(O)C(N)N -> C/N=C/C(N)N.O | 53.0 ± 0.5 | 13.0 ± 0.5
CNC(O)C(N)N -> CNC(O)C=N.N | 53.5 ± 0.5 | 14.7 ± 0.5
CNC(O)C(N)N -> C/N=C\C(N)N.O | 56.6 ± 0.5 | 18.8 ± 0.5
CNC(O)C(N)N -> C/N=C\O.N[CH-][NH3+] | 77.4 ± 0.5 | 81.2 ± 0.5
FC1=CCC1S.NC1(Cl)C=CC1 -> N[C@]1(Cl)C[C@@H]([C@@]2(F)C=C[C@H]2S)C1 | 33.0 ± 0.8 | -34.7 ± 0.8
N=CC(N)(N)N1OCSS1 -> N[C@@H]1[C@@H]2ON(SS2)C1(N)N | 85.5 ± 0.7 | -16.7 ± 0.7
B1OCOCS1.COCCNN -> COCC(CSBOCO)NN | 98.9 ± 2.2 | -14.9 ± 0.8
COC[Si](C)(Cl)OC -> CO[Si](C)(CCl)OC | 51.3 ± 0.6 | -5.5 ± 0.6
COC[Si](C)(Cl)OC -> CC[Si](Cl)(OC)OC | 72.6 ± 0.6 | -37.6 ± 0.6
COC[Si](C)(Cl)OC -> C=O.COC[SiH](C)Cl | 77.7 ± 0.6 | 52.2 ± 0.6
COC[Si](C)(Cl)OC -> C=[Si](COC)OC.Cl | 81.3 ± 0.6 | 84.5 ± 0.6
COC[Si](C)(Cl)OC -> COC.C[Si]1(Cl)CO1 | 94.8 ± 0.6 | 43.7 ± 0.6
COC[Si](C)(Cl)OC -> C.CO/C=[Si](\Cl)OC | 97.5 ± 0.6 | 62.8 ± 0.6